Lowest calculated barriers found (electronic energies, gas phase; products apart; closed-shell steps only)

NN1CCC1CCl
  CCC(CCl)N=N   Ea = 51 ± 2 kcal/mol, reaction energy -10 ± 1 kcal/mol
  NN1CCC(Cl)C1   Ea = 55 ± 2 kcal/mol, reaction energy -15 ± 1 kcal/mol
  C=C1CCN1N.Cl   Ea = 64 ± 1 kcal/mol, reaction energy 15 ± 1 kcal/mol  (loss of hydrogen chloride)
  [NH3+]N1CC[C-]1CCl   Ea = 68 ± 1 kcal/mol, reaction energy 66 ± 1 kcal/mol  ([1,3] hydrogen shift)